Calculated reactions, lowest barriers found (gas phase, no zero-point energy; products in contact; from a machine-learned potential, ±0.5 kcal/mol)

Reactions of C=CC(C)=[NH2+]

| product | barrier (kcal/mol) | reaction energy (kcal/mol) | kind |
|---|---|---|---|
| CC1=CC[NH2+]1 | 51 | 23 | ring closure (ring of 4) |
| C[CH+]C(C)=N | 64 | 57 | [1,4] hydrogen shift |
| C=C(N)[CH+]C | 65 | 36 | [1,4] hydrogen shift |
| CC1([NH3+])C=C1 | 90 | 42 |  |
| C.C=CC#[NH+] | 96 | 44 | loss of methane |